COC(=O)CF with 11 partners: lowest computed barriers found (gas phase, no zero-point energy; reactants and products apart; from a machine-learned potential, ±3 kJ/mol)

| partner | products | barrier (kJ/mol) | reaction energy (kJ/mol) |
|---|---|---|---|
| isoprene | COC1(CF)CC=C(C)CO1 | 166 | -40 |
| methanol | COC(O)(CF)OC | 154 | -10 |
| acetic acid | COC(O)(CF)OC(C)=O | 56 | 7 |
| cyclopentadiene | CO[C@@]1(CF)O[C@H]2C=C[C@@H]1C2 | 136 | 23 |
| hydrogen bromide | COC(O)(Br)CF | 80 | 5 |
| methyl vinyl ether | CO/C(=C\F)OC(C)OC | 180 | 45 |
| phosphaethene | CO/C(=C\F)OPC | 130 | -20 |
| methylborane | CBOC.O=CCF | 43 | -117 |
| 1-methoxybutadiene | CO[C@@H]1C=CC[C@@](CF)(OC)O1 | 125 | -43 |
| hydroxylamine | CO.O=C(CF)NO | 146 | 1 |
| ethanol | CCOC(O)(CF)OC | 162 | -6 |